Reactions found by calculation (gas phase, electronic energies; relative to separate molecules; products apart, ions in contact; ±0.7 kcal/mol)

C(=[O:3])[OH:4].O=S(=O)(Cl)C[c:1]1scc[cH:2]1 → O=S(=O)(Cl)C[C@@H:1]1SC=C[C@H:2]1[O:3]C=[O:4] (addition): broken O4-H5; formed C1-H5, C2-O3; barrier 42 kcal/mol, reaction energy 6 kcal/mol

O=C[OH:3].O=[S:1](Cl)(Cc1cccs1)=[O:2] → O=C[O:3][S:1](=O)(Cl)(Cc1cccs1)[OH:2] (addition): broken O3-H4; formed S1-O3, O2-H4; barrier 43 kcal/mol, reaction energy 38 kcal/mol

CO[SiH2:1][CH:2](/C(F)=C/P)[Cl:3] → CO[SiH:1]([CH2:2]/C(F)=C/P)[Cl:3] (rearrangement): broken Si1-H4, C2-Cl3; formed Si1-Cl3, C2-H4; barrier 44 kcal/mol, reaction energy -46 kcal/mol

CO[SiH2][CH:1](/C(F)=C/[PH2:3])[Cl:2] → CO[SiH2]/[CH:1]=C(\F)C=[PH:3].[ClH:2] (loss of hydrogen chloride): broken C1-Cl2, P3-H4; formed Cl2-H4; barrier 49 kcal/mol, reaction energy 9 kcal/mol

CO[SiH2][CH:1](/C(F)=C/[PH2:3])[Cl:2] → CO[SiH2]/[CH:1]=C(/F)C=[PH:3].[ClH:2] (loss of hydrogen chloride): broken C1-Cl2, P3-H4; formed Cl2-H4; barrier 54 kcal/mol, reaction energy 9 kcal/mol

CO[SiH2][CH:1](Cl)/[C:2](=C/P)[F:3] → CO[SiH2][C:1](Cl)=[C:2]=CP.[FH:3] (loss of hydrogen fluoride): broken C1-H4, C2-F3; formed F3-H4; barrier 69 kcal/mol, reaction energy 21 kcal/mol

CO[SiH2:1][CH:2](Cl)/C(F)=C/[PH2:3] → CO[SiH3:1].F/C(C=[PH:3])=[CH:2]\Cl (fragmentation): broken Si1-C2, P3-H4; formed Si1-H4; barrier 70 kcal/mol, reaction energy 29 kcal/mol

CN(C)C=[CH2:2].O=S(=O)(Cl)[CH2:1]c1ccc(Cl)cc1 → C[N+](C)=C[CH3:2].O=S([O-])(Cl)=[CH:1]c1ccc(Cl)cc1 (hydrogen transfer between molecules): broken C1-H3; formed H3-C2; barrier 23 kcal/mol, reaction energy 13 kcal/mol

CC(C)C[S:1](=O)(=O)[Cl:2].N[NH2:3] → CC(C)C[S:1](=O)(=O)[NH:3]N.[ClH:2] (exchange): broken S1-Cl2, N3-H4; formed S1-N3, Cl2-H4; barrier 19 kcal/mol, reaction energy -7 kcal/mol

CC(C)C[S:1](=O)(Cl)=[O:2].N[NH2:3] → CC(C)C[S:1](=O)(Cl)([OH:2])[NH:3]N (addition): broken N3-H4; formed S1-N3, O2-H4; barrier 50 kcal/mol, reaction energy 31 kcal/mol